[1,3] shift of a group, calculated reaction energy and barrier (gas phase, electronic energies; closed-shell steps only; from a machine-learned potential)

reaction energy, barrier in kcal/mol
NC1=NOSS1>>NC1(N=O)SS1  14.6 ± 0.5  33.4 ± 0.4
CC=C=NC(C)(C)N>>CC(C#N)C(C)(C)N  -26.8 ± 0.6  45.9 ± 0.6
C=NS/C=C(/Cl)OC>>C=NC(Cl)(C=S)OC  -7.0 ± 0.6  46.1 ± 2.1
CC1=NC1C=N>>Cc1ncc[nH]1  -53.1 ± 0.4  46.7 ± 0.4
CCCC(Br)OC=N>>CCCC(Br)NC=O  -17.6 ± 0.6  75.5 ± 0.6
C=CC1(SSS)CO1>>SSSC1=CCOC1  -19.4 ± 0.6  45.4 ± 2.1
N#CN1CONC1F>>FC1N=C=NCON1  22.6 ± 0.6  64.0 ± 0.6